Computed reactant, transition state and product (gas phase, electronic energies; machine-learned potential, ±0.02 eV)

C=CC1=CCCO1 → C1=C2OCCC2C1 (ring closure (ring of 4))

15
reactant, positions in Å
C -1.58 2.24 -0.08
C -0.31 1.82 -0.02
C 0.07 0.41 -0.01
C -0.59 -0.69 0.38
C 0.25 -1.89 0.08
C 1.61 -1.23 -0.18
O 1.33 0.15 -0.48
H -1.81 3.30 -0.05
H -2.40 1.55 -0.17
H 0.50 2.53 0.03
H -1.59 -0.70 0.78
H 0.31 -2.60 0.91
H -0.12 -2.43 -0.80
H 2.23 -1.25 0.71
H 2.16 -1.65 -1.02

15
transition state, 2.10 eV above the reactant
C -1.51 1.52 -0.17
C -0.13 1.92 -0.15
C 0.47 0.71 0.03
C -0.49 -0.22 0.50
C -0.01 -1.57 -0.00
C 1.50 -1.28 -0.07
O 1.65 0.14 -0.36
H -2.29 2.08 0.33
H -1.86 0.93 -1.01
H 0.28 2.92 -0.18
H -0.91 -0.11 1.48
H -0.23 -2.41 0.65
H -0.40 -1.79 -1.00
H 1.99 -1.48 0.88
H 2.02 -1.81 -0.87

15
product, 0.96 eV relative to the reactant
C -1.42 1.10 -0.02
C -0.13 1.85 -0.36
C 0.61 0.83 0.11
C -0.50 -0.02 0.58
C -0.09 -1.32 -0.12
C 1.45 -1.21 0.03
O 1.79 0.20 -0.06
H -2.11 1.56 0.68
H -1.97 0.77 -0.90
H 0.08 2.75 -0.91
H -0.60 -0.14 1.66
H -0.47 -2.23 0.32
H -0.36 -1.28 -1.17
H 1.78 -1.58 1.01
H 2.00 -1.73 -0.75

Bond lengths, start to saddle to product (Å; atoms in order): C1–C4 3.12, 2.13, 1.57


O=C(C[SiH3])C(=O)CBr → C=C(O[SiH3])C(=O)CBr ([1,3] shift of a group)

15
reactant, positions in Å
C -0.47 -1.38 -0.53
C 0.33 -0.59 0.44
O 1.45 -0.87 0.81
C -0.33 0.70 0.97
O -1.43 1.02 0.61
C 0.54 1.47 1.95
Si -0.22 -0.76 -2.30
Br -0.30 3.08 2.56
H -1.53 -1.30 -0.31
H -0.14 -2.42 -0.49
H 1.48 1.73 1.48
H 0.76 0.84 2.81
H -1.12 -1.51 -3.19
H -0.53 0.68 -2.37
H 1.18 -0.97 -2.69

15
transition state, 1.43 eV above the reactant
C -1.10 -1.10 -0.59
C -0.24 -0.31 0.15
O 1.01 -0.41 -0.16
C -0.66 0.76 1.14
O -1.82 1.03 1.27
C 0.49 1.40 1.88
Si 0.58 -0.92 -1.97
Br -0.11 2.58 3.27
H -2.16 -0.90 -0.66
H -0.81 -2.15 -0.64
H 1.08 1.98 1.18
H 1.13 0.64 2.32
H -0.24 -1.58 -3.03
H 0.73 0.48 -2.40
H 1.79 -1.76 -2.00

15
product, -0.50 eV relative to the reactant
C -1.69 -0.59 -0.67
C -0.62 -0.11 -0.05
O 0.67 -0.23 -0.47
C -0.75 0.66 1.23
O -1.82 0.87 1.73
C 0.57 1.12 1.83
Si 1.14 -0.97 -1.88
Br 0.32 2.09 3.47
H -2.66 -0.42 -0.22
H -1.63 -1.15 -1.59
H 1.09 1.76 1.13
H 1.20 0.26 2.04
H 0.76 -2.40 -1.85
H 0.50 -0.32 -3.03
H 2.60 -0.81 -1.92

Bond lengths, start to saddle to product (Å; atoms in order): C1–Si7 1.89, 2.18, 3.11; O3–Si7 3.53, 1.94, 1.66